Isomers by computed energy, kJ/mol (electronic energies, gas phase; best shapes found)

| isomer | energy |
|---|---|
| OC1=CSCOC(Cl)=N1 | 0 |
| CO/C(C=S)=N\C(=O)Cl | 10 ± 3 |
| CO/C(Cl)=N\C(=O)C=S | 39 ± 3 |

| isomer | energy |
|---|---|
| CC(C)[C@@H]1CC2=CC=C[C@H]21 | 0 |
| CC(C)[C@@H]1CC2=CC=C[C@@H]21 | 9 ± 2 |
| C#CCC(=C)/C=C\C(C)C | 75 ± 2 |
| C#C[C@@H]1C(=C)C[C@@H]1C(C)C | 93 ± 2 |
| C#CCC1=CC(C(C)C)C1 | 102 ± 2 |

| isomer | energy |
|---|---|
| COP(N)/N=C(/F)C=S | 0 |
| COC1=C(F)NP(N)S1 | 7 ± 3 |
| COC(=S)/C(F)=N\PN | 45 ± 3 |

| isomer | energy |
|---|---|
| C=C/C=C/OC(C)=O | 0 |
| CC(=O)C/C=C\C=O | 12 ± 1 |
| CC(=O)/C=C\CC=O | 13 ± 1 |
| CC(=O)OC1C=CC1 | 44 ± 1 |
| C=C1O[C@H]2C[C@H](C2)O1 | 120 ± 1 |
| C[C@@]1(O)O[C@@H]2C=C[C@@H]21 | 148 ± 1 |
| C=C(O)OC1C=CC1 | 152 ± 1 |